Calculated reactions, lowest barriers found (gas phase, electronic energies; products apart; closed-shell steps only)

Reactions of C=C(Cl)[C@]1(CC)C=N[C@H](Cl)O1
* C/C(Cl)=C1/C=NC(Cl)O1.C=C, barrier 58.4 ± 0.8 kcal/mol, ΔE = 22.8 ± 0.8 kcal/mol
* C=C(Cl)[C@@]1(CC)O[C@H]1/N=C/Cl, barrier 59.4 ± 0.8 kcal/mol, ΔE = 22.6 ± 0.8 kcal/mol
* C=C(Cl)C(/N=C\Cl)C(=O)CC, barrier 60.3 ± 0.8 kcal/mol, ΔE = 3.9 ± 0.8 kcal/mol
* C=C(Cl)c1cnc(Cl)o1.CC, barrier 71.6 ± 0.8 kcal/mol, ΔE = 8.2 ± 0.8 kcal/mol
* C=C(Cl)C(/C=N\C(O)Cl)=C\C, barrier 71.6 ± 0.8 kcal/mol, ΔE = 14.0 ± 0.8 kcal/mol
* C=C(Cl)C1(CC)C=N1.O=CCl, barrier 76.7 ± 2.2 kcal/mol, ΔE = 45.1 ± 0.8 kcal/mol
* [C-]#[N+][C@H](Cl)O[C@H](CC)C(=C)Cl, barrier 77.0 ± 0.8 kcal/mol, ΔE = 27.9 ± 0.8 kcal/mol
* C#CCl.CCC1=CNC(Cl)O1, barrier 84.6 ± 0.8 kcal/mol, ΔE = 50.2 ± 0.8 kcal/mol